[1,5] hydrogen shift, calculated (gas phase, electronic energies; closed-shell steps only)

(barrier, reaction energy; kJ/mol)
- CCC/C=C(\N=C/O)C(C)N → CCCC/C(=N\C=O)C(C)N: 132 ± 3, -1 ± 3
- C/N=C(/C)c1ccco1 → C=N/C(C)=C1\CC=CO1: 190 ± 3, 83 ± 3
- CCC(=O)/C(=C/Cl)CNO → CC/C([O-])=C(\CCl)C[NH+]=O: 137 ± 3, 99 ± 3
- OC1=C(S)CCN=C1 → OC1=CNCCC1=S: 280 ± 2, -34 ± 2
- C/N=C(\CCl)C[N+](=O)[O-] → C[N-]/C(=C/Cl)C[N+](=O)O: 255 ± 9, 200 ± 9
- C=C(C)/C(CO)=C(/N)N(C)C → CC(C)=C(CO)C(=N)N(C)C: 224 ± 3, -44 ± 3
- NC/C(C=O)=C(/N)C#CCl → N=C(C#CCl)/C(=C\O)CN: 40 ± 3, 22 ± 3
- CC(N)C1=CCCC=N1 → CC(N)C1=NC=CCC1: 191 ± 3, -5 ± 3
- C/N=C(/CC(=O)OC)c1ccc(C#N)cc1 → C=N/C(CC(=O)OC)=C1/C=CC(C#N)=CC1: 220 ± 5, 126 ± 5
- C#CC/C(=N\C)S(C)=O → C#CC/C(=N\[CH2-])[S+](C)O: 279 ± 3, 106 ± 3
- C/N=C(/C)C#N → C=NC(C)=C=N: 242 ± 2, 127 ± 2
- C#CC/C(=N\C)NC(C)=O → C#CC/C(NC)=[NH+]/C(=C)[O-]: 151 ± 3, 133 ± 3
- C/N=C(/C[Si](C)(C)C)C(=O)OC → C=N/C(C[Si](C)(C)C)=C(\O)OC: 199 ± 4, 78 ± 4
- C=C/C=C(/N)CCl → C/C=C\C(N)=C\Cl: 154 ± 2, 1 ± 2
- C=C(F)/C(=C(/C)N)C(C)S → CC(=N)/C(=C(\C)F)C(C)S: 109 ± 3, -7 ± 3
- C/N=C(/CCOC)C(C)=O → C=N/C(CCOC)=C(/C)O: 156 ± 3, 11 ± 3
- C=NC(=C=N)C=O → C=N/C(C#N)=C/O: 99 ± 2, -86 ± 2
- CC#C/C(C)=N\C → C=NC(C)=C=CC: 186 ± 2, 28 ± 2